Computed reactions, easiest found (gas phase, electronic energies; products apart; closed-shell steps only; machine-learned potential)

{
  "reactant": "COS[C@@H]1C[C@H]1C",
  "reactions_kcal_mol": [
    {
      "product": "C=O.CCCC=S",
      "barrier": 60.3,
      "reaction_energy": -4.1,
      "error": 0.5,
      "type": "loss of formaldehyde"
    },
    {
      "product": "COC(C)CC=S",
      "barrier": 60.6,
      "reaction_energy": -15.3,
      "error": 0.5
    },
    {
      "product": "COCC(C)C=S",
      "barrier": 62.4,
      "reaction_energy": -14.1,
      "error": 0.5
    },
    {
      "product": "CC1CC1=S.CO",
      "barrier": 65.1,
      "reaction_energy": 16.3,
      "error": 0.5,
      "type": "loss of methanol"
    },
    {
      "product": "C=CCCSOC",
      "barrier": 67.2,
      "reaction_energy": -2.9,
      "error": 0.5
    }
  ]
}

{
  "reactant": "F[C@@H](Cl)O[C@H]1PN2N[C@H]12",
  "reactions_kcal_mol": [
    {
      "product": "N[C@H]1N=P[C@@H]1O[C@@H](F)Cl",
      "barrier": 38.0,
      "reaction_energy": -34.0,
      "error": 0.6
    },
    {
      "product": "N=C1NP[C@@H]1O[C@@H](F)Cl",
      "barrier": 39.2,
      "reaction_energy": -46.7,
      "error": 2.1
    }
  ]
}

{
  "reactant": "CC(=C=O)/C=C(/S)Cl",
  "reactions_kcal_mol": [
    {
      "product": "C/C(=C/C=S)C(=O)Cl",
      "barrier": 46.5,
      "reaction_energy": -12.8,
      "error": 0.6
    },
    {
      "product": "CC(=C=O)C=C=S.Cl",
      "barrier": 52.7,
      "reaction_energy": 18.4,
      "error": 0.6,
      "type": "loss of hydrogen chloride"
    },
    {
      "product": "CC(=C=O)CC(=S)Cl",
      "barrier": 55.3,
      "reaction_energy": -2.1,
      "error": 0.6,
      "type": "[1,3] hydrogen shift"
    },
    {
      "product": "C/C(C=O)=C/C(=S)Cl",
      "barrier": 56.7,
      "reaction_energy": -4.5,
      "error": 0.6,
      "type": "[1,5] hydrogen shift"
    },
    {
      "product": "C[C@@H]1C(=O)[C@@H]1C(=S)Cl",
      "barrier": 84.9,
      "reaction_energy": 16.9,
      "error": 0.6
    }
  ]
}

{
  "reactant": "C=C1C[C@@H]2[C@H](C)[C@]2(O)S1",
  "reactions_kcal_mol": [
    {
      "product": "C=C1CC(CC)C(=O)S1",
      "barrier": 60.3,
      "reaction_energy": -29.4,
      "error": 2.1
    },
    {
      "product": "C=C1CCC(C)C(=O)S1",
      "barrier": 71.1,
      "reaction_energy": -27.1,
      "error": 0.6
    }
  ]
}

{
  "reactant": "NC[C@@H]1C[C@H](CCl)O1",
  "reactions_kcal_mol": [
    {
      "product": "C=CCN.O=CCCl",
      "barrier": 57.8,
      "reaction_energy": 13.8,
      "error": 0.6,
      "type": "retro-[2+2] cycloaddition"
    },
    {
      "product": "NCC(O)C/C=C/Cl",
      "barrier": 66.2,
      "reaction_energy": -6.5,
      "error": 0.6
    },
    {
      "product": "C=C1CC(CN)O1.Cl",
      "barrier": 66.3,
      "reaction_energy": 14.4,
      "error": 0.6,
      "type": "loss of hydrogen chloride"
    },
    {
      "product": "[NH3+]C[C-]1CC(CCl)O1",
      "barrier": 75.4,
      "reaction_energy": 72.0,
      "error": 0.6,
      "type": "[1,3] hydrogen shift"
    },
    {
      "product": "NC/C=C/C(O)CCl",
      "barrier": 90.1,
      "reaction_energy": -4.1,
      "error": 0.6
    }
  ]
}

{
  "reactant": "C[C@@H](N)O[C@H]1OSP(N)S1",
  "reactions_kcal_mol": [
    {
      "product": "C[C@@H](N)O[C@H](S)OSP=N",
      "barrier": 60.8,
      "reaction_energy": 33.9,
      "error": 0.7
    }
  ]
}

{
  "reactant": "CN/C=N/C(=C/O)N=N",
  "reactions_kcal_mol": [
    {
      "product": "CN/C=N/C(C=O)=N/N",
      "barrier": 2.6,
      "reaction_energy": -11.2,
      "error": 0.6,
      "type": "[1,5] hydrogen shift"
    },
    {
      "product": "CNCN=C=CO.N#N",
      "barrier": 35.5,
      "reaction_energy": -12.7,
      "error": 0.6,
      "type": "loss of nitrogen"
    },
    {
      "product": "CN/C=[NH+]/[C-]=C/O.N#N",
      "barrier": 38.9,
      "reaction_energy": 8.8,
      "error": 0.6,
      "type": "loss of nitrogen"
    }
  ]
}

{
  "reactant": "CN1CC2COON21",
  "reactions_kcal_mol": [
    {
      "product": "CN(CCC=O)N=O",
      "barrier": 26.1,
      "reaction_energy": -70.9,
      "error": 0.6
    }
  ]
}